Computed barriers and reaction energies (electronic energies, gas phase; relative to separate molecules; products apart, ions in contact; closed-shell steps only; machine-learned potential)

CC(C)=N[OH:1].O=[N:2][C@@H]1[C@@H]2CP21>>CC(C)=N[O-:1].O=[NH+:2][C@@H]1[C@@H]2CP21
broken O1–H3; formed H3–N2
ΔE = +100 ± 3 kJ/mol; Ea = 127 ± 3 kJ/mol

* * *

CSC(C)/C(=C/[C:2](=N)[CH2:1]C)[NH2:3]>>CSC(C)C(C=[C:2]=N)=[NH:3].C[CH3:1]
broken C1–C2, N3–H4; formed C1–H4
ΔE = +139 ± 3 kJ/mol; Ea = 337 ± 3 kJ/mol

* * *

CC[C:1](C)(N(C)C)[C:2](C)(C)[OH:3]>>CC[CH:1](C)N(C)C.C[C:2](C)=[O:3]
broken C1–C2, O3–H4; formed C1–H4
ΔE = +19 ± 3 kJ/mol; Ea = 349 ± 3 kJ/mol

* * *

C=CC(SC1=COC(F)[PH:2]1)=[CH2:1]>>C=C/C(=[S+]/C1=COC(F)[P-:2]1)[CH3:1]
broken P2–H3; formed C1–H3
ΔE = +103 ± 9 kJ/mol; Ea = 135 ± 3 kJ/mol

C=C(SC1=[CH:3]OC(F)[PH:4]1)[CH:2]=[CH2:1]>>C=C1SC2=[P:4][C@@H](F)O[C@H:3]2[CH2:1][CH2:2]1
broken P4–H5; formed C1–C3, C2–H5
ΔE = -96 ± 3 kJ/mol; Ea = 157 ± 3 kJ/mol

C=C(SC1=COC(F)[PH:3]1)[CH:2]=[CH2:1]>>C=C1SC2=COC(F)[P:3]2[CH2:1][CH2:2]1
broken P3–H4; formed C1–P3, C2–H4
ΔE = -84 ± 3 kJ/mol; Ea = 187 ± 3 kJ/mol

C=CC(=C)SC1=CO[CH:1]([F:2])[PH:3]1>>C=CC(=C)Sc1co[cH:1][p:3]1.[FH:2]
broken C1–F2, P3–H4; formed F2–H4
ΔE = -16 ± 3 kJ/mol; Ea = 190 ± 3 kJ/mol

C=CC(SC1=[CH:2]OC(F)P1)=[CH2:1]>>C=C[C-]1[S+]=C2P[C@H](F)O[C@@H:2]2[CH2:1]1
formed C1–C2
ΔE = +74 ± 3 kJ/mol; Ea = 198 ± 3 kJ/mol

C=CC(=C)SC1=C[O:1]C(F)[PH:2]1>>C=CC(=C)SC1=C[OH+:1]C(F)[P-:2]1
broken P2–H3; formed O1–H3
ΔE = +251 ± 3 kJ/mol; Ea = 277 ± 3 kJ/mol

* * *

C[C@:1]1(CBr)[C@H:2]2[CH2:3][N:4]12>>C/[C:1](CBr)=[CH:2]/[N:4]=[CH2:3]
broken C1–N4, C2–C3
ΔE = -117 ± 2 kJ/mol; Ea = 138 ± 2 kJ/mol

C[C@:1]1(CBr)[C@H:2]2[CH2:3][N:4]12>>C/[C:1](CBr)=[N:4]\[CH:2]=[CH2:3]
broken C1–C2, C3–N4
ΔE = -122 ± 2 kJ/mol; Ea = 157 ± 2 kJ/mol

C[C@]1(CBr)[C@H:1]2C[N:2]12>>CC1(CBr)[C-:1]2C[NH+:2]12
broken C1–H3; formed N2–H3
ΔE = +174 ± 2 kJ/mol; Ea = 231 ± 2 kJ/mol

* * *

C/[N:2]=C(/O)F.O=CC=[C:1]=O>>C/[N+:2](=C(/O)F)[C:1](=O)/C=C/[O-]
formed C1–N2
ΔE = -11 ± 3 kJ/mol; Ea = -1 ± 3 kJ/mol

O/[C:4](F)=N/[CH3:3].O=C[CH:1]=[C:2]=O>>O=C[CH:1]([CH:2]=O)[C:4](O)(F)N=[CH2:3]
broken C3–H5; formed C1–C4, C2–H5
ΔE = -36 ± 3 kJ/mol; Ea = 199 ± 3 kJ/mol

C/[N:5]=[C:6](/O)F.O=[C:2]=[CH:1][CH:4]=[O:3]>>C[N:5]1[C@@H:1]2[C:2](=O)[C@@H:4]2[O:3][C@:6]1(O)F
formed C1–N5, C2–C4, O3–C6
ΔE = +83 ± 3 kJ/mol; Ea = 289 ± 3 kJ/mol

* * *

CCC[C:2](=C=[CH2:1])[CH:3](C)[NH2:4]>>CCC[C:2]#C[CH3:1].C[CH:3]=[NH:4]
broken C2–C3, N4–H5; formed C1–H5
ΔE = +68 ± 3 kJ/mol; Ea = 203 ± 3 kJ/mol

CCCC(=C=[CH2:1])C(C)[NH2:2]>>CCC[C-](C#[CH:1])C(C)[NH3+:2]
broken C1–H3; formed N2–H3
ΔE = +235 ± 3 kJ/mol; Ea = 241 ± 3 kJ/mol

CCC[C:2](=C=[CH2:1])[CH:3](N)[CH3:4]>>CCC[C:2]#C[CH3:1].N[CH:3]=[CH2:4]
broken C2–C3, C4–H5; formed C1–H5
ΔE = +81 ± 3 kJ/mol; Ea = 253 ± 3 kJ/mol

* * *

C[C:1]1=C(O)[O:2][CH2:3]C(=N)O1>>C[C:1]1(C(O)=[O:2])OC(=N)[CH2:3]1
broken O2–C3; formed C1–C3
ΔE = -86 ± 3 kJ/mol; Ea = 195 ± 9 kJ/mol

CC1=[C:1]([OH:2])[O:3]CC(=N)O1>>CC(OC(=N)C[OH:3])=[C:1]=[O:2]
broken C1–O3, O2–H4; formed O3–H4
ΔE = +68 ± 3 kJ/mol; Ea = 211 ± 3 kJ/mol

C[C:1]1=C([OH:2])OCC(=N)O1>>C[CH:1]1OC(=N)COC1=[O:2]
broken O2–H3; formed C1–H3
ΔE = -83 ± 3 kJ/mol; Ea = 231 ± 3 kJ/mol

CC1=C(O)OC[C:1](=[NH:2])[O:3]1>>C/C(=C(\O)OC[C:1]#[N:2])[OH:3]
broken C1–O3, N2–H4; formed O3–H4
ΔE = +46 ± 3 kJ/mol; Ea = 276 ± 3 kJ/mol

CC1=C(O)O[CH2:1]C(=[NH:2])O1>>CC1=C(O)O[CH:1]=C([NH2:2])O1
broken C1–H3; formed N2–H3
ΔE = +52 ± 3 kJ/mol; Ea = 299 ± 3 kJ/mol